Substituent effects on [R]COP(OC)OC (loss of formaldehyde), calculated (gas phase, no zero-point energy; products apart; closed-shell steps only; lowest routes found; ±3 kJ/mol)

R = cyano: COP(OC)OCC#N → C=O.COPOCC#N

| R | barrier (kJ/mol) | reaction energy (kJ/mol) |
|---|---|---|
| propynyl | 295 | 178 |
| difluoromethyl | 296 | 180 |
| cyano | 297 | 179 |
| dimethylphosphino | 302 | 178 |
| bromo | 304 | 180 |
| oxiranyl | 307 | 172 |
| silyl | 312 | 178 |